Calculated reactions, lowest barriers found (gas phase, electronic energies; products apart; from a machine-learned potential, ±0.5 kcal/mol)

From CN(N)C(C)(O)Cl
* CC(=O)N(C)N.Cl, Ea = 10 kcal/mol, ΔE 1 kcal/mol  (loss of hydrogen chloride)
* C.CN(N)C(=O)Cl, Ea = 94 kcal/mol, ΔE 3 kcal/mol  (loss of methane)